Loss of fluoromethane, calculated barrier and reaction energy (gas phase, electronic energies; products apart; closed-shell steps only; from a machine-learned potential, ±2 kJ/mol)

(barrier, reaction energy; kJ/mol)
CC(=O)COC[O+](C)[B-](F)(F)F>>CC(=O)COCOB(F)F.CF  266  +76
CCC(S)C(=O)CF>>CCC1SC1=O.CF  297  +104
C[C@@H](Br)[C@H](F)OCF>>CC(Br)C(=O)F.CF  441  +15
CC(=C=O)C(F)F>>CF.O=C=C=CF  446  +186
CC(=C=O)C(F)(F)F>>CF.O=C=C=C(F)F  461  +223